Calculated relative energies of isomers, kcal/mol (gas phase, no zero-point energy; best shapes found; ±0.7 kcal/mol)

C=C/N=C/N(C=C)OC < C=CN(OC)C1CC=N1 < CON1[C@H]2C=CN2[C@H]1C
0, 12, 37

CC12CON(CN(C=O)C1)O2 < C=C(C)CN(C=O)C[N+](=O)[O-] ≈ C=C(C)CN(C=O)CON=O
0, 5, 5